Lowest calculated barriers found (electronic energies, gas phase; relative to separate molecules; ±0.018 eV)

From COC(=O)/C=C/C(=O)O.O
  COC(=O)C(O)C=C(O)O   Ea = 1.47 eV, energy change 0.33 eV
  COC(=O)/C=C/C(O)(O)O   Ea = 1.85 eV, energy change 0.20 eV
  COC(O)(O)/C=C/C(=O)O   Ea = 1.86 eV, energy change 0.23 eV
  COC(=O)CC(O)C(=O)O   Ea = 2.30 eV, energy change -0.64 eV

---

From COC(=O)/C=C/CC(=O)O.O
  COC(=O)/C=C/CC(O)(O)O   Ea = 1.77 eV, energy change 0.05 eV
  COC(=O)CC(O)CC(=O)O   Ea = 2.18 eV, energy change -0.60 eV
  COC(=O)C(O)CCC(=O)O   Ea = 2.72 eV, energy change -0.63 eV